Isomers, calculated energies in kJ/mol (gas phase, no zero-point energy; best shapes found; ±3 kJ/mol)

CB1COC(=C=C=O)C1C < CB1COC(=O)C=C=C1C < CB(CO)C(C)=C=C=C=O < C=C(C#CC=O)B(C)CO
0, 11, 71, 88